Lowest calculated barriers found (gas phase, electronic energies; reactants and products apart; closed-shell steps only)

{"reactant": "COC#CNN.O/C=C(\\F)Cl", "reactions_kj_mol": [{"product": "CO/C=C(\\NN)C(F)(Cl)C=O", "barrier": 56, "reaction_energy": -260, "error": 3, "type": "addition"}, {"product": "CO/C=C(\\NN)O/C=C(\\F)Cl", "barrier": 81, "reaction_energy": -165, "error": 3, "type": "addition"}, {"product": "COC(=C=NN)[C@H](O)[C@@H](F)Cl", "barrier": 106, "reaction_energy": -217, "error": 3, "type": "addition"}]}

* * *

{"reactant": "CC(=O)N(C=O)C(C)=S", "reactions_kj_mol": [{"product": "CC(=S)O/C(C)=N/C=O", "barrier": 172, "reaction_energy": 75, "error": 3, "type": "[1,3] shift of a group"}, {"product": "C=C([S-])/[N+](C=O)=C(/C)O", "barrier": 177, "reaction_energy": 171, "error": 3, "type": "[1,5] hydrogen shift"}, {"product": "C=C([S-])/[N+](=C\\O)C(C)=O", "barrier": 178, "reaction_energy": 168, "error": 3, "type": "[1,5] hydrogen shift"}, {"product": "C=C=O.CC(=S)/N=C/O", "barrier": 190, "reaction_energy": 152, "error": 3, "type": "loss of ketene"}, {"product": "C=C(S)N(C=O)C(C)=O", "barrier": 248, "reaction_energy": 25, "error": 3, "type": "[1,3] hydrogen shift"}]}

* * *

{"reactant": "C=C1N[C@H]2C[C@H]2O[C@H]1F", "reactions_kj_mol": [{"product": "C=C1CNC(=C)C(F)O1", "barrier": 257, "reaction_energy": -59, "error": 3}, {"product": "CC1=N[C@H]2C[C@H]2O[C@H]1F", "barrier": 257, "reaction_energy": -40, "error": 3, "type": "[1,3] hydrogen shift"}, {"product": "C=C1COC(F)C(=C)N1", "barrier": 280, "reaction_energy": -75, "error": 3}, {"product": "CC(=N)C(F)OC1C=C1", "barrier": 284, "reaction_energy": 106, "error": 3}, {"product": "N=C1CCC=COC1F", "barrier": 286, "reaction_energy": -80, "error": 3}, {"product": "C=C[C@@H]1CC(=N)[C@H](F)O1", "barrier": 306, "reaction_energy": -76, "error": 3}, {"product": "C=C(N)C(F)OC1C=C1", "barrier": 307, "reaction_energy": 119, "error": 3}, {"product": "C=C(NC1C=C1)C(O)F", "barrier": 333, "reaction_energy": 112, "error": 3}, {"product": "C=C1N=C[C@@H](C)O[C@H]1F", "barrier": 336, "reaction_energy": -84, "error": 3}]}

* * *

{"reactant": "CC(C)NP(C)C", "reactions_kj_mol": [{"product": "C=CC.CP(C)N", "barrier": 323, "reaction_energy": 78, "error": 2, "type": "loss of propene"}, {"product": "C.C/P=N/C(C)C", "barrier": 359, "reaction_energy": 97, "error": 2, "type": "loss of methane"}, {"product": "C.C/C=N\\P(C)C", "barrier": 365, "reaction_energy": 73, "error": 9, "type": "loss of methane"}, {"product": "C.C=PNC(C)C", "barrier": 376, "reaction_energy": 89, "error": 2, "type": "loss of methane"}, {"product": "C.C/C=N/P(C)C", "barrier": 418, "reaction_energy": 66, "error": 2, "type": "loss of methane"}, {"product": "CCCNP(C)C", "barrier": 456, "reaction_energy": 10, "error": 2}]}

* * *

{"reactant": "N=COC1(O)CC1", "reactions_kj_mol": [{"product": "NC=O.O=C1CC1", "barrier": 86, "reaction_energy": 50, "error": 2}, {"product": "NC=O.OC1=CC1", "barrier": 244, "reaction_energy": 143, "error": 2}, {"product": "CCC(=O)OC=N", "barrier": 309, "reaction_energy": -117, "error": 2}]}

* * *

{"reactant": "CC1(N)C=CN=N1", "reactions_kj_mol": [{"product": "CC1C=NN=C1N", "barrier": 153, "reaction_energy": -52, "error": 2, "type": "[1,5] shift of a group"}, {"product": "C/C(N)=C/C=[N+]=[N-]", "barrier": 157, "reaction_energy": 35, "error": 9, "type": "ring opening"}, {"product": "Cn1nccc1N", "barrier": 168, "reaction_energy": -98, "error": 2, "type": "[1,5] shift of a group"}, {"product": "CC1=NN=CC1N", "barrier": 176, "reaction_energy": -10, "error": 2, "type": "[1,5] shift of a group"}, {"product": "Cc1ccnn1N", "barrier": 213, "reaction_energy": -36, "error": 2, "type": "[1,5] shift of a group"}]}